Easiest reactions found, calculated (gas phase, electronic energies; products apart; closed-shell steps only)

**COCC(C)(O)C#CC=S**
1. COCC1(C)OC1=C=CS; activation energy 240 ± 3 kJ/mol; ΔE 84 ± 3 kJ/mol
2. COCC1(O)CC1=C=CS; activation energy 285 ± 3 kJ/mol; ΔE 80 ± 3 kJ/mol
3. COCC(C)=C=C=CSO; activation energy 314 ± 3 kJ/mol; ΔE 70 ± 3 kJ/mol
4. C#CC=S.COCC(C)=O; activation energy 319 ± 3 kJ/mol; ΔE 65 ± 3 kJ/mol
5. COCC1(C)O/C1=C/C=S; activation energy 331 ± 3 kJ/mol; ΔE -14 ± 3 kJ/mol
6. CC(=O)C#CC=S.COC; activation energy 413 ± 3 kJ/mol; ΔE 66 ± 3 kJ/mol

---

**CSPCN**
1. CS[P-]C[NH3+]; activation energy 169 ± 2 kJ/mol; ΔE 123 ± 2 kJ/mol
2. C=N.CSP; activation energy 235 ± 1 kJ/mol; ΔE 105 ± 1 kJ/mol
3. CSCPN; activation energy 262 ± 2 kJ/mol; ΔE -5 ± 1 kJ/mol
4. C=[PH](N)SC; activation energy 320 ± 2 kJ/mol; ΔE 50 ± 2 kJ/mol